Easiest reactions found, calculated (gas phase, electronic energies; relative to separate molecules; machine-learned potential, ±1 kcal/mol)

reaction, barrier, reaction energy (kcal/mol)
CC1=C(S)N(O)N1C.CCCC=C=S >> CCC/C=C1\S[C@]2(S)N(O)N(C)[C@]12C  15.5  -34.3